Computed reactions, easiest found (electronic energies, gas phase; relative to separate molecules; products apart, ions in contact; closed-shell steps only; from a machine-learned potential)

CC(=O)NC[OH+][B-](F)(F)F

| product | barrier (kcal/mol) | reaction energy (kcal/mol) | kind |
|---|---|---|---|
| CC(=O)NCOB(F)F.F | 33.7 ± 0.7 | 20.0 ± 0.7 | loss of hydrogen fluoride |
| CC(=N)OC[OH+][B-](F)(F)F | 77.8 ± 0.7 | 22.8 ± 0.7 | [1,3] shift of a group |
| C.O=C=NC[OH+][B-](F)(F)F | 92.7 ± 0.7 | 24.7 ± 0.7 | loss of methane |


NC1(F)NCCP1

| product | barrier (kcal/mol) | reaction energy (kcal/mol) | kind |
|---|---|---|---|
| F.N=C1NCCP1 | 21.4 ± 0.5 | 7.1 ± 0.5 | loss of hydrogen fluoride |
| F.NC1=NCCP1 | 25.3 ± 0.5 | 2.6 ± 0.5 | loss of hydrogen fluoride |
| FC1=PCCN1.N | 54.1 ± 0.5 | 17.1 ± 0.5 | loss of ammonia |


C=C(C)C(S)S

| product | barrier (kcal/mol) | reaction energy (kcal/mol) | kind |
|---|---|---|---|
| C=C(C)C=S.S | 46.0 ± 0.4 | 13.0 ± 0.4 | loss of hydrogen sulfide |
| CC1(C)SC1S | 50.3 ± 0.4 | -5.6 ± 0.4 |  |
| C[C@@]1(S)C[C@H]1S | 63.4 ± 2.1 | 5.3 ± 0.4 |  |


COCC1=NC(C)C1

| product | barrier (kcal/mol) | reaction energy (kcal/mol) | kind |
|---|---|---|---|
| C=C(COC)/N=C/C | 34.2 ± 0.6 | -4.2 ± 0.6 | ring opening |
| C=C1CC(C)N1.C=O | 53.7 ± 0.6 | 11.9 ± 0.6 | loss of formaldehyde |
| C=CC.COCC#N | 73.0 ± 0.6 | 2.9 ± 0.6 | retro-[2+2] cycloaddition |
| CO/C=C1\CC(C)N1 | 73.0 ± 0.6 | 5.6 ± 0.6 | [1,3] hydrogen shift |


CN(N)CCS

| product | barrier (kcal/mol) | reaction energy (kcal/mol) | kind |
|---|---|---|---|
| C/N=C\CS.N | 69.6 ± 0.4 | -8.8 ± 0.4 | loss of ammonia |
| C=NCCS.N | 72.0 ± 0.4 | -10.4 ± 0.4 | loss of ammonia |
| C=CN(C)N.S | 74.3 ± 0.5 | 15.4 ± 0.4 | loss of hydrogen sulfide |
| C=S.CN(C)N | 81.9 ± 0.4 | 27.2 ± 0.4 |  |
| CN1CCSN1.[H][H] | 85.8 ± 0.4 | 24.4 ± 0.4 | loss of hydrogen |


FC1CN=NS1.FOC1CNO1

| product | barrier (kcal/mol) | reaction energy (kcal/mol) | kind |
|---|---|---|---|
| FC1CN=N[S+]1F.[O-]C1CNO1 | 8.0 ± 0.8 | 7.6 ± 2.2 | halogen transfer |